Calculated reactions, lowest barriers found (gas phase, no zero-point energy; relative to separate molecules)

COC(=O)CS.Oc1ccccc1
1. COC(O)(CS)Oc1ccccc1; barrier 149 ± 4 kJ/mol, energy change +21 ± 4 kJ/mol  (addition)
2. CO/C(=C\S)OC1C=CC=C(O)C1; barrier 258 ± 4 kJ/mol, energy change +182 ± 4 kJ/mol  (addition)


C=CN(C)C.O=C(O)CCS
1. CC(SCCC(=O)O)N(C)C; barrier 73 ± 3 kJ/mol, energy change -81 ± 3 kJ/mol  (addition)
2. CN(C)CCOC(=O)CCS; barrier 197 ± 3 kJ/mol, energy change -38 ± 3 kJ/mol  (addition)


C=CC1(C)NO1
1. C=C/C(C)=[NH+]\[O-]; barrier 162 ± 9 kJ/mol, energy change -42 ± 2 kJ/mol  (ring opening)
2. C=CC(=O)NC; barrier 176 ± 9 kJ/mol, energy change -249 ± 2 kJ/mol
3. C=CC(=C)NO; barrier 284 ± 2 kJ/mol, energy change -17 ± 2 kJ/mol
4. C=C=C(C)NO; barrier 316 ± 2 kJ/mol, energy change +45 ± 2 kJ/mol


BO.SCCc1ccccc1
1. OBC1C=C(CCS)C=CC1; barrier 160 ± 3 kJ/mol, energy change +14 ± 3 kJ/mol  (addition)
2. OBC1C=CCC=C1CCS; barrier 189 ± 3 kJ/mol, energy change +7 ± 3 kJ/mol  (addition)
3. OBC1C=CCC(CCS)=C1; barrier 199 ± 3 kJ/mol, energy change +8 ± 3 kJ/mol  (addition)
4. OBC1(CCS)C=CCC=C1; barrier 203 ± 4 kJ/mol, energy change +11 ± 3 kJ/mol  (addition)
5. BOC1C=C(CCS)C=CC1; barrier 268 ± 3 kJ/mol, energy change +86 ± 3 kJ/mol  (addition)
6. BOC1CC=CC=C1CCS; barrier 272 ± 3 kJ/mol, energy change +85 ± 3 kJ/mol  (addition)